Computed reactant, transition state and product (gas phase, electronic energies; machine-learned potential, ±0.7 kcal/mol)

C[C@H](F)N(SN)[C@](C)(F)S → CC(=S)N(SN)C(C)F.F (loss of hydrogen fluoride)

Start (Å)
C 0.59 0.60 2.35
C 0.69 1.10 0.93
F 0.40 2.47 0.95
N -0.18 0.44 0.00
S -1.79 0.15 0.41
N -1.90 -1.34 1.14
C 0.40 -0.01 -1.23
C -0.57 -0.71 -2.16
F 1.40 -0.94 -0.92
S 1.21 1.41 -2.05
H 0.88 -0.46 2.38
H -0.42 0.72 2.73
H 1.27 1.16 2.98
H 1.71 1.01 0.55
H -1.44 -1.43 2.03
H -1.72 -2.14 0.54
H -0.99 -1.59 -1.67
H -1.36 -0.04 -2.46
H -0.00 -1.03 -3.03
H 1.86 0.65 -2.94

Saddle point (Å), 28 kcal/mol above the start
C 0.93 0.68 2.02
C 0.39 1.48 0.86
F -0.42 2.49 1.32
N -0.43 0.68 -0.05
S -1.87 -0.06 0.64
N -1.35 -1.57 1.06
C 0.02 0.22 -1.20
C -0.89 -0.40 -2.21
F 0.82 -1.65 -0.69
S 1.65 0.63 -1.78
H 1.48 -0.17 1.65
H 0.11 0.36 2.65
H 1.59 1.32 2.61
H 1.19 1.93 0.28
H -0.78 -1.58 1.89
H -0.85 -2.04 0.30
H -1.68 -0.99 -1.76
H -1.35 0.42 -2.76
H -0.30 -1.00 -2.89
H 1.78 -0.73 -1.41

Product (Å), -7 kcal/mol from the start
C 0.93 0.80 1.97
C 0.41 1.58 0.79
F -0.42 2.58 1.25
N -0.38 0.77 -0.13
S -1.88 0.15 0.47
N -1.57 -1.40 0.96
C 0.13 0.36 -1.31
C -0.81 -0.34 -2.26
F 1.27 -2.26 -0.26
S 1.73 0.54 -1.72
H 1.54 -0.04 1.62
H 0.10 0.43 2.57
H 1.55 1.45 2.59
H 1.21 2.04 0.21
H -0.96 -1.49 1.76
H -1.33 -2.05 0.23
H -0.96 -1.37 -1.94
H -1.78 0.15 -2.29
H -0.35 -0.35 -3.24
H 1.59 -1.53 -0.74

Bond lengths, start to saddle to product (Å; atoms in order): C7–F9 1.41, 2.10, 3.05; S10–H20 1.34, 1.42, 2.30; F9–H20 2.62, 1.52, 0.93